Loss of formaldehyde, calculated (gas phase, no zero-point energy; reactants and products apart; closed-shell steps only)

reaction energy, barrier in kcal/mol
CC(=O)[C@H]1C(=O)[C@]1(C)CO → C=O.CC(=O)C1C(C)=C1O: 37.2 ± 0.4, 47.9 ± 0.4
OCN1CC1O → C=O.OC1CN1: 18.1 ± 0.4, 48.8 ± 0.4
CC(Br)(C#CS)CO → C=O.CC(Br)=C=CS: 20.7 ± 0.6, 49.0 ± 0.6
OCCC1=CCC1O → C=C1CCC1O.C=O: 20.7 ± 0.3, 49.0 ± 0.4
COC/C=C/CCO → C=CCCCO.C=O: 10.4 ± 0.3, 51.3 ± 0.4
COC(/C(Br)=C/N)C(C)C → C=O.CC(C)/C=C(\Br)CN: 19.6 ± 0.7, 52.4 ± 0.7
C/C=N/CCO → C=NCC.C=O: 25.4 ± 0.4, 54.4 ± 0.4
CCC#CC(OC)OC#N → C=O.CCC=C=COC#N: 19.2 ± 0.7, 55.5 ± 0.7
COC(=C=C=N)C(C)=O → C=O.CC(=O)C#CC=N: 16.1 ± 0.6, 55.5 ± 0.6
C#[N+][O-].C1=C(C2CCC2)C1 → C#CC1CCC1.C#N.C=O: -46.7 ± 0.7, 66.6 ± 2.1
C1COCO1 → C=O.CC=O: 9.7 ± 0.2, 72.8 ± 0.2
NC(=O)C1COCO1 → C=O.NC(=O)CC=O: 14.7 ± 0.6, 82.8 ± 0.6
NCC1COCO1 → C=O.CC(=O)CN: 7.6 ± 0.5, 83.5 ± 0.5
ClC1COCO1 → C=O.ClC1CO1: 39.1 ± 0.4, 88.8 ± 0.5
N#CC1COCO1 → C=O.N#CC1CO1: 36.3 ± 0.5, 89.0 ± 0.5
O=C/N=C1\CCC1CO → C=O.O=CN=C1CCC1: 22.3 ± 0.6, 93.6 ± 0.6
CC(Br)(C#CS)CO → C=O.CC(Br)C#CS: 22.8 ± 0.6, 95.1 ± 0.6